Loss of methane: 10 computed examples (electronic energies, gas phase; products apart; closed-shell steps only; from a machine-learned potential)

(reaction energy; kJ/mol)
C/C(=C/S)C(C)C#CO | C.C/C(C=S)=C/C#CO | 43 ± 3
C/C=C(/N(C)C)C(C)(N)S | C.C/C=C(\C(N)=S)N(C)C | -22 ± 3
C=C=C(C)C(C)(O)SC | C.C=C=C(C)C(=O)SC | -6 ± 3
C=CC(=C=N)C(C)O | C.C=CC(=C=N)C=O | 32 ± 2
C[C@@H](O)[C@@H](N)CF | C.NC(C=O)CF | 62 ± 2
CPC(C)CON | C.C/P=C\CON | 91 ± 2
C#CC(C)(O)C(C)(C)NC | C.C#CC(=O)C(C)(C)NC | 46 ± 3
CCC(C)(CC)NOC | C.CCC(CC)=NOC | 21 ± 3
CC[C@@H](C[C@@](C)(O)N=O)NC | C.CCC(CC(=O)N=O)NC | 80 ± 9
CC(=N)N/C=N/C(C)C | C.CC(C)/N=C/N=C=N | 109 ± 3